Loss of formaldehyde: 10 computed examples (gas phase, electronic energies; products apart; closed-shell steps only)

(barrier, reaction energy; kJ/mol)
- CCN(P)CCO → C=O.CCN(C)P: 394 ± 2, 84 ± 2
- C=C(O)/C=C\CO → C=CC(=C)O.C=O: 313 ± 8, 78 ± 1
- OC[C@H]1CC[C@@H](S)CC1 → C=O.SC1CCCCC1: 391 ± 3, 78 ± 3
- C#CC1=C(C)C(C)N1OC → C#CC1=N[C@@H](C)[C@H]1C.C=O: 136 ± 3, -94 ± 3
- C1OC2CCN2O1 → C=O.N=CCC=O: 305 ± 2, -106 ± 2
- OCC[C@H]1CC[C@@H](CO)CC1 → C=O.C[C@H]1CC[C@@H](CO)CC1: 385 ± 2, 73 ± 2
- CN1SCO/C1=C\CO → C=C1OCSN1C.C=O: 270 ± 3, 82 ± 3
- CC(OCO)N(CCl)CBr → C=O.CC(O)N(CCl)CBr: 218 ± 3, 77 ± 3
- O=CC1CCCCC1 → C1=CCCCC1.C=O: 316 ± 2, 130 ± 1
- CC1=NC(CC(=N)CO)CC1 → C=O.CC1=NC(CC=N)CC1: 453 ± 3, 109 ± 3